Easiest reactions found, calculated (gas phase, no zero-point energy; reactants and products apart; closed-shell steps only; machine-learned potential)

{
 "reactant": "CNSC(F)=S.ClC1OCO1",
 "reactions_ev": [
  {
   "product": "CNSC(F)(S)C1(Cl)OCO1",
   "barrier": 3.01,
   "reaction_energy": -0.52,
   "error": 0.03,
   "type": "addition"
  }
 ]
}

{
 "reactant": "C/C(O)=C1\\NCC[SiH2]1",
 "reactions_ev": [
  {
   "product": "CC#CNCC[SiH2]O",
   "barrier": 1.98,
   "reaction_energy": 0.01,
   "error": 0.02
  },
  {
   "product": "CC(=O)C1NCC[SiH2]1",
   "barrier": 2.19,
   "reaction_energy": -0.46,
   "error": 0.02,
   "type": "[1,3] hydrogen shift"
  },
  {
   "product": "C/C(O)=C1\\[NH2+]CC[SiH-]1",
   "barrier": 2.82,
   "reaction_energy": 1.78,
   "error": 0.02,
   "type": "hydrogen shift"
  },
  {
   "product": "C=C[SiH2]/C(N)=C(/C)O",
   "barrier": 3.04,
   "reaction_energy": 0.51,
   "error": 0.02
  },
  {
   "product": "C=N/C([SiH2]C)=C(\\C)O",
   "barrier": 3.28,
   "reaction_energy": 0.35,
   "error": 0.09
  },
  {
   "product": "C=C[SiH2]C(=N)C(C)O",
   "barrier": 3.41,
   "reaction_energy": 0.41,
   "error": 0.09
  },
  {
   "product": "C.O=C=C1NCC[SiH2]1",
   "barrier": 3.91,
   "reaction_energy": 0.75,
   "error": 0.02,
   "type": "loss of methane"
  },
  {
   "product": "CC(=O)C1=NCC[SiH2]1.[H][H]",
   "barrier": 4.26,
   "reaction_energy": 0.74,
   "error": 0.03,
   "type": "loss of hydrogen"
  }
 ]
}

{
 "reactant": "[BH3-]/[NH+]=C(\\C)OC(F)(F)F",
 "reactions_ev": [
  {
   "product": "BN=C(C)OC(F)(F)F.[H][H]",
   "barrier": 1.75,
   "reaction_energy": 0.83,
   "error": 0.03,
   "type": "loss of hydrogen"
  },
  {
   "product": "F.O=C(F)F.[BH3-][N+]#CC",
   "barrier": 2.39,
   "reaction_energy": 0.77,
   "error": 0.03
  },
  {
   "product": "OC(F)(F)F.[BH3-][N+]#CC",
   "barrier": 2.77,
   "reaction_energy": 0.35,
   "error": 0.03
  }
 ]
}